Computed reactions, easiest found (gas phase, electronic energies; relative to separate molecules; products apart, ions in contact; closed-shell steps only; machine-learned potential)

Reactant: CC(=C=O)C#CP(O)C(C)N
Product: CC1=C([O-])[NH2+]C(C)P(O)C#C1
Barrier: 1.01 ± 0.03 eV
Reaction energy: 0.54 ± 0.03 eV

Reactant: CC(=C=O)C#CP(O)C(C)N
Product: CC(=C=C=P(O)=C(C)N)C=O
Barrier: 1.98 ± 0.04 eV
Reaction energy: 0.83 ± 0.03 eV

Reactant: CC(=C=O)C#CP(O)C(C)N
Product: C#CC(C)=C=O.CC(N)P=O
Barrier: 2.60 ± 0.03 eV
Reaction energy: 1.43 ± 0.03 eV

Reactant: CC(=C=O)C#CP(O)C(C)N
Product: CC1=C=CP(O)C(N)CC1=O
Barrier: 3.41 ± 0.03 eV
Reaction energy: -0.41 ± 0.03 eV

Reactant: CC(=C=O)C#CP(O)C(C)N
Product: CC(=C=O)C#CP=O.CCN
Barrier: 3.49 ± 0.03 eV
Reaction energy: 1.02 ± 0.03 eV

Reactant: CC(=C=O)C#CP(O)C(C)N
Product: CC(=C=O)C1=CP(O)C(C)N1
Barrier: 3.73 ± 0.04 eV
Reaction energy: -1.29 ± 0.03 eV

Reactant: CC(=C=O)C#CP(O)C(C)N
Product: CC1=C=CP(O)C(C)(N)C1=O
Barrier: 3.90 ± 0.05 eV
Reaction energy: -0.23 ± 0.03 eV


Reactant: COCO/C(C=N)=[O+]\C
Product: C=[O+]COC(C=N)OC
Barrier: 2.40 ± 0.03 eV
Reaction energy: 1.64 ± 0.03 eV

Reactant: COCO/C(C=N)=[O+]\C
Product: CO/C(=C/N)O/C=[O+]/C
Barrier: 2.59 ± 0.03 eV
Reaction energy: 0.38 ± 0.03 eV

Reactant: COCO/C(C=N)=[O+]\C
Product: COC[OH+]C1(OC)C=N1
Barrier: 3.73 ± 0.03 eV
Reaction energy: 2.37 ± 0.03 eV


Reactant: CCC(C)/C(=C/F)C1CC1
Product: C/C=C(/CF)C1CC1.C=C
Barrier: 2.63 ± 0.03 eV
Reaction energy: 1.14 ± 0.03 eV

Reactant: CCC(C)/C(=C/F)C1CC1
Product: C=CC/C(=C\F)C(C)CC
Barrier: 2.71 ± 0.09 eV
Reaction energy: -0.28 ± 0.03 eV

Reactant: CCC(C)/C(=C/F)C1CC1
Product: CC[C@H]1C[C@H](CC)C1=CF
Barrier: 3.65 ± 0.09 eV
Reaction energy: -0.13 ± 0.03 eV

Reactant: CCC(C)/C(=C/F)C1CC1
Product: C.C=C(C)/C(=C/F)C1CC1
Barrier: 4.22 ± 0.09 eV
Reaction energy: 0.71 ± 0.03 eV


Reactant: CO[C@H](C)[C@H](F)C(C)(C)O
Product: CO/C(C)=C/C(C)(C)O.F
Barrier: 2.65 ± 0.03 eV
Reaction energy: 0.46 ± 0.03 eV

Reactant: CO[C@H](C)[C@H](F)C(C)(C)O
Product: C=C(C)[C@@H](F)[C@@H](C)OC.O
Barrier: 3.17 ± 0.03 eV
Reaction energy: 0.71 ± 0.03 eV

Reactant: CO[C@H](C)[C@H](F)C(C)(C)O
Product: COC(C)C(F)=C(C)C.O
Barrier: 3.22 ± 0.03 eV
Reaction energy: 0.63 ± 0.03 eV

Reactant: CO[C@H](C)[C@H](F)C(C)(C)O
Product: C.CO[C@H](C)[C@H](F)C(C)=O
Barrier: 3.97 ± 0.03 eV
Reaction energy: 0.41 ± 0.03 eV

Reactant: CO[C@H](C)[C@H](F)C(C)(C)O
Product: CC(C)=O.COC(C)CF
Barrier: 4.09 ± 0.03 eV
Reaction energy: 0.57 ± 0.03 eV

Reactant: CO[C@H](C)[C@H](F)C(C)(C)O
Product: CCC(F)(OC)C(C)(C)O
Barrier: 4.55 ± 0.03 eV
Reaction energy: -0.33 ± 0.03 eV

Reactant: CO[C@H](C)[C@H](F)C(C)(C)O
Product: CC[C@](C)(O)[C@@H](F)[C@@H](C)O
Barrier: 4.71 ± 0.03 eV
Reaction energy: -0.48 ± 0.03 eV

Reactant: CO[C@H](C)[C@H](F)C(C)(C)O
Product: C=C(C)O.COC(C)CF
Barrier: 4.98 ± 0.03 eV
Reaction energy: 1.05 ± 0.03 eV


Reactant: C/C=C/OF.CCP(S)CC
Product: CCP(CC)SC(C)C=O.F
Barrier: 0.20 ± 0.03 eV
Reaction energy: -4.13 ± 0.03 eV


Reactant: C=C=C(C)C(Cl)NC
Product: C=C=C(C)/C=[NH+]/C.[Cl-]
Barrier: 0.70 ± 0.02 eV
Reaction energy: 0.13 ± 0.02 eV

Reactant: C=C=C(C)C(Cl)NC
Product: C=C=C(C)/C=N\C.Cl
Barrier: 0.87 ± 0.02 eV
Reaction energy: 0.78 ± 0.03 eV

Reactant: C=C=C(C)C(Cl)NC
Product: C=C/C(C)=C/NCCl
Barrier: 2.01 ± 0.02 eV
Reaction energy: -0.75 ± 0.02 eV

Reactant: C=C=C(C)C(Cl)NC
Product: CC1=CCN(C)C1Cl
Barrier: 4.74 ± 0.03 eV
Reaction energy: -1.20 ± 0.02 eV